Isomers, calculated energies in kJ/mol (gas phase, electronic energies; best shapes found; machine-learned potential)

isomer,energy
CC(C)C(F)C=O,0
C=C(F)C(C)OC,76 ± 2
C/C=C(\F)COC,83 ± 2

isomer,energy
[NH2+]=C1COCC(F)(F)O1,0
[NH2+]=C(C=O)OCC(F)F,51 ± 3
[NH2+]=C(O)C(F)O/C=C\F,95 ± 3
NC(=O)/C=[O+]\CC(F)F,126 ± 3
N=C(O)/C=[O+]\CC(F)F,176 ± 3
NC(O)=C=[O+]CC(F)F,245 ± 3

isomer,energy
C=CCSSCC=O,0
C=CCOC1CSS1,66 ± 2
C=CC/[O+]=C/CS[S-],210 ± 9

isomer,energy
CN[C@@H]1C(=O)C(=S)[C@@H]1O,0
CNC(C=O)C(O)=C=S,12 ± 3
CN/C(=C/O)C(O)=C=S,35 ± 3
CN[C@@H]1C(=C=S)O[C@@H]1O,65 ± 3

isomer,energy
NC1(Br)CC=CC1,0
CC1CC=C(Br)N1,13 ± 2
BrC1CC=CCN1,14 ± 2
C=CCCC(=N)Br,35 ± 2
Br[C@@]12CC[C@@H]1CN2,123 ± 2

isomer,energy
COCC(=O)/C=C1\CO1,0
COCC(=O)C#CCO,6 ± 2
CO/C=C(/O)C#CCO,38 ± 2
COC1C(=O)/C1=C\CO,76 ± 2
COCC(O)=C=C1CO1,120 ± 2

isomer,energy
CN1CCCC1O,0
CC1CCN1CO,79 ± 2
CC1CCCN1O,116 ± 2

isomer,energy
CC(C)=CN(C)C=O,0
CC(C)(C)/C=N\C=O,21 ± 2
C/N=C/C(C)(C)C=O,45 ± 2
C=C(C)[C@@H]1[C@H](O)N1C,136 ± 2
CN1[C@@H]2OC(C)(C)[C@@H]21,200 ± 2

isomer,energy
CCOC1=[NH+]C[BH2-]C1,0
C=[BH-]/C(=[NH+]\C)OCC,63 ± 2
CCOC1(NC)BC1,156 ± 2
CCOC1([NH2+]C)[BH-]=C1,212 ± 2

isomer,energy
C[C@@H]1CCC(=N)[C@]1(C)Br,0
C[C@@H](Br)[C@H]1CCC(=N)C1,10 ± 3
C[C@@H](Br)[C@H]1CC=C(N)C1,16 ± 3
C[C@@]1(Br)[C@H]2CC[C@]1(N)C2,70 ± 3
CC[C@H]1CC(=N)[C@]1(C)Br,88 ± 3
C=CCC/C(N)=C(/C)Br,107 ± 3